Calculated reactions, lowest barriers found (electronic energies, gas phase; reactants and products apart; closed-shell steps only)

reaction, barrier, reaction energy (kcal/mol)
C=CP(C=O)C=S>>C=C/P=C/S.[C-]#[O+]  23.5 ± 0.6  -3.3 ± 0.5
C=CP(C=O)C=S>>O=C/P=C/CC=S  56.0 ± 2.1  3.5 ± 0.5
C=CP(C=O)C=S>>C#C.O=C/P=C/S  57.8 ± 0.5  39.0 ± 0.5
C=C1C[C@@H]2C[C@H]1CC2(C)C>>C=C1C=CC(C)(C)CC1C  110.3 ± 0.4  1.5 ± 0.4
C#C/C(C)=N\SCCS>>CC1=NS[C@@H]2CCS[C@H]12  59.6 ± 0.6  -52.9 ± 0.6
C#C/C(C)=N\SCCS>>C#CC(C)N=S.C=CS  62.4 ± 0.6  50.0 ± 2.1
C#C/C(C)=N\SCCS>>CC1=C2[SH+]CCC2S[N-]1  63.3 ± 0.6  0.7 ± 0.6
C#C/C(C)=N\SCCS>>C#CC(=C)NSCCS  68.8 ± 0.6  10.9 ± 0.6
C#C/C(C)=N\SCCS>>C#C/C(C)=N\SC.C=S  83.0 ± 2.1  28.2 ± 0.6
C=C(Cl)C(C)=O.PC12NP1(S)=C2Cl>>C/C(Cl)=C(/C)OPC1=C(Cl)P(S)N1  24.1 ± 2.2  -24.8 ± 0.9
OC/C=C1/CN=CN1>>C=CC1=NC=NC1.O  36.4 ± 0.6  6.3 ± 0.6
OC/C=C1/CN=CN1>>OCCC1=NC=NC1  57.9 ± 0.6  -6.1 ± 0.6
OC/C=C1/CN=CN1>>C=Cc1cnc[nH]1.O  65.6 ± 0.6  -8.0 ± 0.6
OC/C=C1/CN=CN1>>C1=NC[C@@H]([C@H]2CO2)N1  83.9 ± 0.6  15.8 ± 0.6
C/C=C(/N)N=S.C/C=C(\N)OP>>C[C@H](/C(N)=N/[S-])[C@@H](C)C(=[NH2+])OP  -3.0 ± 2.2  -26.2 ± 2.2
C/C=C(/N)N=S.C/C=C(\N)OP>>C/C=C(\N)OPC(C)/C(N)=N/S  21.3 ± 2.2  -52.7 ± 2.2
NC(=O)CC(=O)C(=O)CCCl>>NC1=CC(=O)C(O)(CCCl)O1  43.5 ± 0.8  4.9 ± 0.8
NC(=O)CC(=O)C(=O)CCCl>>C=C(O)C(=O)CCCl.N=C=O  44.6 ± 0.8  18.9 ± 0.8
NC(=O)CC(=O)C(=O)CCCl>>NC1(O)CC(=O)/C(=C/CCl)O1  44.7 ± 0.8  14.1 ± 0.8
NC(=O)CC(=O)C(=O)CCCl>>O=C1CC(=O)C(O)(CCCl)N1  44.8 ± 0.8  -5.3 ± 0.8
NC(=O)CC(=O)C(=O)CCCl>>N=C(O)CC(=O)C(=O)CCCl  48.3 ± 0.8  13.6 ± 0.8
NC(=O)CC(=O)C(=O)CCCl>>N/C(O)=C\C(=O)C(=O)CCCl  54.6 ± 0.8  10.1 ± 0.8
NC(=O)CC(=O)C(=O)CCCl>>O=C1CC(O)(C(=O)CCCl)N1  62.2 ± 0.8  13.1 ± 0.8
NC(=O)CC(=O)C(=O)CCCl>>NC(=O)CC(=O)/C(O)=C/CCl  73.3 ± 0.8  2.3 ± 0.8
N#CC1(C=O)CC1>>N#CC1=COCC1  48.2 ± 0.5  -7.5 ± 0.5
N#CC1(C=O)CC1>>CCC(=C=O)C#N  56.8 ± 2.1  -5.0 ± 0.5
N#CC1(C=O)CC1>>C=C/C(C#N)=C\O  58.3 ± 2.1  -1.4 ± 0.5
N#CC1(C=O)CC1>>N=C=C1CC1.[C-]#[O+]  64.5 ± 0.5  38.7 ± 0.5
N#CC1(C=O)CC1>>N#C[C@@]12C[C@@H]1[C@@H]2O  71.9 ± 0.5  27.9 ± 0.5
N#CC1(C=O)CC1>>N=C1[C@@H]2C[C@]12C=O  107.3 ± 0.5  40.1 ± 0.5
CCCC(C)NNC>>CCCC(C)=N.CN  66.5 ± 2.1  -11.8 ± 0.6
CCCC(C)NNC>>C=N.CCCC(C)N  68.8 ± 0.6  -5.5 ± 0.6
CCCC(C)NNC>>[CH2-][NH2+]NC(C)CCC  82.5 ± 0.6  58.1 ± 0.6
CCCC(C)NNC>>C.CCC/C=N\NC  85.4 ± 2.1  8.7 ± 0.6
CCCC(C)NNC>>C.CCC/C=N/NC  86.4 ± 2.1  7.5 ± 0.6
CC(=C=C(C)C1CN1)C#CF>>C=C(C1=C(C)C/1=C\F)C1CN1  45.0 ± 0.8  -10.6 ± 0.8
CC(=C=C(C)C1CN1)C#CF>>CC1=C(C(/C)=C2\CN2)/C1=C/F  50.0 ± 0.8  -4.8 ± 0.8
CC(=C=C(C)C1CN1)C#CF>>CC(=C=C(C)CC=N)C#CF  55.1 ± 2.1  -16.0 ± 0.8
CC(=C=C(C)C1CN1)C#CF>>C1=NC1.CC#CC(C)C#CF  57.4 ± 0.8  37.3 ± 0.8
CC1NC=C1N.CCC(Cl)C#N>>CC[C@@H](Cl)C(=N)[C@@H]1N[C@@H](C)C1=N  21.0 ± 0.8  -24.3 ± 0.8
CC1NC=C1N.CCC(Cl)C#N>>CC[C@@H](Cl)/C=N/[C@@H]1N[C@H](C)C1=N  38.6 ± 0.8  -14.8 ± 0.8
CN(C=N)CO.[S+]#C/[BH-]=[SiH]/Cl>>CN(/C=N\[S+]1C=[BH-][SiH]1Cl)CO  54.7 ± 0.9  -15.2 ± 0.8
CN(C=N)CO.[S+]#C/[BH-]=[SiH]/Cl>>CN(C=N)CO[S+]1C=[BH-][SiH]1Cl  63.2 ± 0.8  -16.3 ± 0.8